Easiest reactions found, calculated (electronic energies, gas phase; products apart; from a machine-learned potential, ±0.5 kcal/mol)

reaction, barrier, reaction energy (kcal/mol)
C#CCC(=O)CCC(=O)OC -> COC1(O)C=C=CC(=O)CC1 | 54 | 21
C#CCC(=O)CCC(=O)OC -> COC(=O)CCc1ccco1 | 66 | -28
C#CCC(=O)CCC(=O)OC -> COC(=O)CCC1C=C=CO1 | 66 | 43
C#CCC(=O)CCC(=O)OC -> C#CCC(=O)C/C=C(/O)OC | 75 | 30
C#CCC(=O)CCC(=O)OC -> C#CC.COC(=O)CC=C=O | 95 | 29